Calculated reaction energies (gas phase, electronic energies; reactants and products apart; machine-learned potential, ±0.8 kcal/mol)

# CBC(C)C(CC)(OC)OC
- BC.C=CC(CC)(OC)OC: ΔE 31.6 kcal/mol
- CCC(CB(C)C)(OC)OC: ΔE -12.9 kcal/mol

# CC1CC(=N)S1.NC1CC(=S)O1
- C[C@H](CC#N)S[C@]1(S)C[C@@H](N)O1: ΔE -15.1 kcal/mol